Computed reactions and barriers (gas phase, electronic energies; reactants and products apart; closed-shell steps only; machine-learned potential)

reactant: C/C(=[CH:1]\C)[C:2](F)(C#N)[C:3](N)=[NH:4]
product: C/C([CH2:1]C)=[C:2](/F)C#N.N[C:3]#[N:4]
bonds: broken C2–C3, N4–H5; formed C1–H5
reaction energy: 15.3 ± 0.8 kcal/mol
barrier: 49.8 ± 0.8 kcal/mol

reactant: C/C=C(\C)[C:1](F)(C#[N:2])[C:3](N)=[NH:4]
product: C/C=C(\C)[C:1](F)=C=[NH:2].N[C:3]#[N:4]
bonds: broken C1–C3, N4–H5; formed N2–H5
reaction energy: 47.5 ± 0.8 kcal/mol
barrier: 55.7 ± 0.8 kcal/mol

reactant: C/C(=[CH:1]\C)[C:2](F)(C#N)[C:3](=N)[NH2:4]
product: C/C([CH2:1]C)=[C:2](/F)C#N.N=[C:3]=[NH:4]
bonds: broken C2–C3, N4–H5; formed C1–H5
reaction energy: 18.8 ± 0.8 kcal/mol
barrier: 59.5 ± 0.8 kcal/mol

reactant: C/[CH:1]=[C:2](\C)C(F)(C#N)C(=N)[NH2:3]
product: C[C@@H:1]1[C@@H:2](C)[C@](F)(C#N)C(=N)[NH:3]1
bonds: broken N3–H4; formed C1–N3, C2–H4
reaction energy: -12.9 ± 0.8 kcal/mol
barrier: 77.2 ± 0.8 kcal/mol

reactant: C/C=C(\C)[C:1](F)(C#N)[C:2](=N)[NH2:3]
product: C/C=C(\C)[CH:1](F)C#N.N=[C:2]=[NH:3]
bonds: broken C1–C2, N3–H4; formed C1–H4
reaction energy: 21.9 ± 0.8 kcal/mol
barrier: 88.1 ± 0.8 kcal/mol


reactant: C1OC(=[CH2:1])[NH:2]O1.OCP[SH:3]
product: C1OC([CH3:1])=[N:2]O1.OCP[SH:3]
bonds: broken N2–H4, S3–H5; formed C1–H5, H4–S3
reaction energy: -20.4 ± 0.7 kcal/mol
barrier: 18.6 ± 0.7 kcal/mol


reactant: C1[C@@H]2[C@H]1[C@@:2]2([OH:1])[F:3]
product: C1[C@@H]2[C@H]1[C:2]2=[O:1].[FH:3]
bonds: broken O1–H4, C2–F3; formed F3–H4
reaction energy: 7.4 ± 0.5 kcal/mol
barrier: 35.0 ± 0.4 kcal/mol

reactant: O[C@:1]1(F)[C@@H:2]2[CH2:3][C@H:4]12
product: O/[C:1](F)=[CH:2]\[CH:4]=[CH2:3]
bonds: broken C1–C4, C2–C3
reaction energy: -26.5 ± 0.4 kcal/mol
barrier: 47.5 ± 0.4 kcal/mol

reactant: O[C@:1]1(F)[C@@H:2]2[CH2:3][C@H:4]12
product: O/[C:1](F)=[CH:4]/[CH:2]=[CH2:3]
bonds: broken C1–C2, C3–C4
reaction energy: -26.3 ± 0.4 kcal/mol
barrier: 54.2 ± 0.4 kcal/mol

reactant: F[C@:2]1([OH:1])[C@H]2C[C@H:3]21
product: F[C:2](C1C[CH2:3]1)=[O:1]
bonds: broken O1–H4, C2–C3; formed C3–H4
reaction energy: -42.8 ± 0.5 kcal/mol
barrier: 57.3 ± 0.5 kcal/mol


reactant: CC([OH:3])=[C:4]1CC1.CN1SC[C:2]1=[CH2:1]
product: CC(=[O:3])[C:4]1([C:2]2([CH3:1])CSN2C)CC1
bonds: broken O3–H5; formed C1–H5, C2–C4
reaction energy: -46.8 ± 0.8 kcal/mol
barrier: 23.0 ± 0.9 kcal/mol

reactant: CN1SC[C:2]1=[CH2:1].C[C:3](O)=C1C[CH2:4]1
product: CN1SC[C@:2]1([CH3:1])[C@@:3](C)(O)C1=[CH:4]C1
bonds: broken C4–H5; formed C1–H5, C2–C3
reaction energy: -3.3 ± 0.8 kcal/mol
barrier: 53.4 ± 0.8 kcal/mol

reactant: CC(=C1CC1)[OH:3].CN1SC[C:2]1=[CH2:1]
product: CC(=C1CC1)[O:3][CH2:1][CH:2]1CSN1C
bonds: broken O3–H4; formed C1–O3, C2–H4
reaction energy: -10.9 ± 0.8 kcal/mol
barrier: 64.0 ± 0.9 kcal/mol


reactant: C/[N:1]=C(\N)[CH2:2][NH:3][OH:4]
product: C[NH:1]C(N)=[CH2:2].[NH:3]=[O:4]
bonds: broken C2–N3, O4–H5; formed N1–H5
reaction energy: 36.9 ± 0.5 kcal/mol
barrier: 42.0 ± 0.5 kcal/mol

reactant: C/[N:1]=[C:2](\N)CN[OH:3]
product: C[NH:1][C:2]1(N)CN[O:3]1
bonds: broken O3–H4; formed N1–H4, C2–O3
reaction energy: 15.4 ± 0.5 kcal/mol
barrier: 42.4 ± 0.5 kcal/mol

reactant: C/N=C(\N)[CH2:1][NH:2][OH:3]
product: C/N=C(\N)[CH:1]=[NH:2].[OH2:3]
bonds: broken C1–H4, N2–O3; formed O3–H4
reaction energy: -29.0 ± 0.5 kcal/mol
barrier: 58.0 ± 0.5 kcal/mol

reactant: C/[N:1]=C(\N)[CH2:2]NO
product: C[NH:1]/C(N)=[CH:2]/NO
bonds: broken C2–H3; formed N1–H3
reaction energy: 7.7 ± 0.5 kcal/mol
barrier: 61.3 ± 0.5 kcal/mol


reactant: OP[C:4]#C[OH:3].S=[C:1]=[N:2]CCCl
product: OP[C:4](=C=[O:3])[C:1](=S)[NH:2]CCCl
bonds: broken O3–H5; formed C1–C4, N2–H5
reaction energy: -56.8 ± 0.8 kcal/mol
barrier: 8.1 ± 0.8 kcal/mol

reactant: ClCCN=[C:2]=[S:1].OP[C:4]#C[OH:3]
product: OP[C:4](=C=[O:3])/[C:2](=N\CCCl)[SH:1]
bonds: broken O3–H5; formed S1–H5, C2–C4
reaction energy: -37.4 ± 0.8 kcal/mol
barrier: 20.2 ± 0.8 kcal/mol

reactant: ClCCN=[C:2]=[S:1].OP[C:4]#C[OH:3]
product: OP[C:4](=C=[O:3])[S:1]/[CH:2]=N/CCCl
bonds: broken O3–H5; formed S1–C4, C2–H5
reaction energy: -35.0 ± 0.8 kcal/mol
barrier: 32.1 ± 0.8 kcal/mol

reactant: ClCCN=[C:2]=[S:1].O[C:3]#C[PH:4]O
product: O[C:3](=C=[P:4]O)/[C:2](=N\CCCl)[SH:1]
bonds: broken P4–H5; formed S1–H5, C2–C3
reaction energy: -19.9 ± 0.8 kcal/mol
barrier: 35.3 ± 0.8 kcal/mol


reactant: C=C([CH3:1])[N:2](C)P
product: C=C([CH2-:1])[NH+:2](C)P
bonds: broken C1–H3; formed N2–H3
reaction energy: 62.2 ± 0.5 kcal/mol
barrier: 76.2 ± 0.4 kcal/mol


reactant: N=C(F)[C@H:1]1[CH2:2][C@@H:3]1[Br:4]
product: N=C(F)/[CH:1]=[CH:3]/[CH2:2][Br:4]
bonds: broken C1–C2, C3–Br4; formed C2–Br4
reaction energy: -9.1 ± 0.5 kcal/mol
barrier: 52.4 ± 2.1 kcal/mol

reactant: N=[C:1]([F:2])[C@H:3]1C[C@@H]1Br
product: N=[C:1]=[C:3]1CC1Br.[FH:2]
bonds: broken C1–F2, C3–H4; formed F2–H4
reaction energy: 40.6 ± 0.5 kcal/mol
barrier: 67.8 ± 0.5 kcal/mol

reactant: N=C(F)[C@H:1]1C[C@@H:2]1[Br:3]
product: N=C(F)[C:1]1=[CH:2]C1.[BrH:3]
bonds: broken C1–H4, C2–Br3; formed Br3–H4
reaction energy: 45.5 ± 0.5 kcal/mol
barrier: 79.7 ± 2.1 kcal/mol

reactant: N=C(F)[C@H]1[CH2:1][C@@H:2]1[Br:3]
product: N=C(F)C1[CH:1]=[CH:2]1.[BrH:3]
bonds: broken C1–H4, C2–Br3; formed Br3–H4
reaction energy: 43.3 ± 0.6 kcal/mol
barrier: 79.8 ± 2.1 kcal/mol

reactant: N=[C:1]([F:2])[C@@H:3]1[C@@H](Br)[CH2:4]1
product: N=[C:1]=[CH:3]C(Br)[CH2:4][F:2]
bonds: broken C1–F2, C3–C4; formed F2–C4
reaction energy: 10.4 ± 0.5 kcal/mol
barrier: 81.3 ± 0.5 kcal/mol

reactant: FC(=[NH:1])[C@@H:2]1[C@@H](Br)[CH2:3]1
product: FC1=[N:1][C@H:2]1[C@@H](Br)[CH3:3]
bonds: broken N1–H4, C2–C3; formed N1–C2, C3–H4
reaction energy: 25.2 ± 0.5 kcal/mol
barrier: 92.9 ± 0.5 kcal/mol